ClC/C=C/c1ccco1 with 6 partners: lowest computed barriers found (electronic energies, gas phase; relative to separate molecules; closed-shell steps only)

barrier and reaction energy in kcal/mol
borane → BC1(/C=C/CCl)CC=CO1   6.3 ± 0.7   -9.5 ± 0.7
hydrogen bromide → ClCC(Br)/C=C1\CC=CO1   19.8 ± 0.7   -0.7 ± 0.7
1-methoxybutadiene → CO[C@H]1C=CC[C@@H](c2ccco2)[C@@H]1CCl   25.5 ± 1.1   -40.4 ± 1.1
methanethiol → CSC1C=CO/C1=C/CCCl   32.3 ± 2.1   -6.2 ± 0.8
silane → [SiH3]C1C=CO/C1=C/CCCl   36.7 ± 0.7   -12.1 ± 0.7
water → OC(CCl)Cc1ccco1   59.0 ± 0.7   -11.8 ± 0.7